Calculated start, saddle point and product (gas phase, no zero-point energy; from a machine-learned potential, ±0.8 kcal/mol)

CN1[C@@H]2C[C@H]1[C@@H](Cl)CN2CO → C=O.CN1[C@@H]2C[C@H]1[C@@H](Cl)CN2 (loss of formaldehyde)

Reactant (Å):
C 1.486 -0.064 2.305
N 0.559 -0.469 1.260
C -0.732 0.301 1.290
C -0.127 1.369 0.369
C 0.818 0.217 -0.041
N 0.240 -0.625 -1.080
C 0.130 0.047 -2.354
O 1.409 0.259 -2.905
C -0.966 -1.311 -0.607
C -1.710 -0.580 0.523
Cl -3.085 0.407 -0.084
H 1.599 1.023 2.408
H 2.465 -0.492 2.090
H 1.142 -0.466 3.256
H -1.102 0.581 2.274
H 0.388 2.143 0.932
H -0.763 1.825 -0.384
H 1.860 0.436 -0.265
H -0.489 -0.576 -3.003
H -0.317 1.044 -2.296
H 1.853 -0.594 -2.892
H -1.636 -1.488 -1.446
H -0.668 -2.276 -0.201
H -2.160 -1.314 1.187

Transition state (Å), 39.1 kcal/mol above it:
C 1.479 -0.045 2.301
N 0.609 -0.452 1.206
C -0.759 0.174 1.263
C -0.259 1.355 0.417
C 0.814 0.354 -0.027
N 0.312 -0.449 -1.151
C 0.279 0.313 -2.501
O 1.280 -0.369 -3.098
C -0.840 -1.295 -0.764
C -1.637 -0.746 0.427
Cl -3.117 0.125 -0.085
H 1.485 1.036 2.489
H 2.495 -0.363 2.076
H 1.158 -0.550 3.209
H -1.164 0.353 2.257
H 0.159 2.147 1.033
H -0.920 1.775 -0.336
H 1.830 0.676 -0.246
H -0.731 0.200 -2.923
H 0.469 1.379 -2.295
H 1.147 -0.950 -1.842
H -1.473 -1.432 -1.636
H -0.436 -2.258 -0.466
H -1.988 -1.581 1.027

Product (Å), at 13.9 kcal/mol:
C 1.455 -0.094 2.478
N 0.603 -0.545 1.388
C -0.753 0.103 1.396
C -0.219 1.260 0.541
C 0.823 0.222 0.106
N 0.300 -0.521 -1.022
C 0.318 0.810 -3.496
O 1.215 0.288 -4.112
C -0.812 -1.401 -0.615
C -1.621 -0.821 0.553
Cl -3.086 0.060 -0.001
H 1.477 0.995 2.610
H 2.471 -0.439 2.296
H 1.110 -0.543 3.409
H -1.185 0.303 2.375
H 0.203 2.054 1.152
H -0.862 1.674 -0.230
H 1.851 0.527 -0.083
H -0.714 0.436 -3.538
H 0.484 1.704 -2.877
H 1.029 -1.096 -1.423
H -1.466 -1.580 -1.466
H -0.428 -2.361 -0.269
H -1.999 -1.639 1.159

Bond lengths, start to saddle to product (Å; atoms in order): N6–C7 1.44, 1.55, 2.81; O8–H21 0.96, 1.39, 3.03; N6–H21 2.43, 1.19, 1.01